Calculated reactions, lowest barriers found (gas phase, electronic energies; reactants and products apart; closed-shell steps only)

From CCC(=C=NN)NOC

| product | barrier (kJ/mol) | reaction energy (kJ/mol) | kind |
|---|---|---|---|
| C=O.CCC(=N)/C=N\N | 115 ± 3 | -193 ± 3 | loss of formaldehyde |
| CCC(=N)[C]N=N.CO | 122 ± 3 | -67 ± 3 | loss of methanol |
| CCC(/C=N/N)=N\OC | 157 ± 3 | -139 ± 3 | [1,3] hydrogen shift |
| CC/C(C#N)=N\OC.N | 161 ± 3 | -191 ± 3 | loss of ammonia |
| CCC(/C=N\N)=N\OC | 195 ± 3 | -136 ± 3 | [1,3] hydrogen shift |

From C/C=C1/COC(C)NN1

| product | barrier (kJ/mol) | reaction energy (kJ/mol) | kind |
|---|---|---|---|
| CCC(=N)COC(C)=N | 217 ± 3 | -109 ± 3 |  |
| C/C=C(/CO)N/N=C/C | 254 ± 3 | +15 ± 3 |  |

From C=C/C=C(/C(=C)C=C)C(=S)Br

| product | barrier (kJ/mol) | reaction energy (kJ/mol) | kind |
|---|---|---|---|
| C=CC(=C)C(=C=S)/C=C\CBr | 113 ± 3 | +11 ± 3 | [1,5] shift of a group |

From CC(C#N)ON.OCN=S

| product | barrier (kJ/mol) | reaction energy (kJ/mol) | kind |
|---|---|---|---|
| CC(ON)C(=N)S/N=C\O | 71 ± 9 | -169 ± 9 | addition |
| CC(ON)C(=N)S/N=C/O | 80 ± 9 | -160 ± 9 | addition |
| CC(/C=N/S/N=C\O)ON | 86 ± 9 | -127 ± 9 | addition |
| CC(=C=NSNCO)ON | 97 ± 9 | -24 ± 9 | addition |
| CC(ON)C(=N)OCN=S | 231 ± 9 | -35 ± 9 | addition |